[1,2] shift of a group, calculated reaction energy and barrier (gas phase, electronic energies; closed-shell steps only)

(reaction energy, barrier; kcal/mol)
- COC([O-])(/C=C/C(F)(F)F)OC → COC(=O)C([CH-]C(F)(F)F)OC: 8.3 ± 0.8, 11.0 ± 0.8
- [O-]C(O)/C=C\c1ccncc1 → O=CC(O)C=C1C=C[N-]C=C1: -0.5 ± 0.8, 16.9 ± 0.8
- C[C@@H]1NO[C@H](CP)SS1 → CC1NOC(CP)S1=S: 11.2 ± 0.6, 35.9 ± 0.7
- CC(C)(C)C=[NH2+] → C[C+](C)C(C)N: 33.4 ± 0.4, 36.1 ± 0.4
- C=CCSCBr → C=CC[S+]([CH2-])Br: 27.3 ± 0.4, 42.0 ± 0.5
- CCOC1CNOC=N1 → CCOC1C[NH+]([O-])C=N1: 24.9 ± 0.6, 44.2 ± 0.7
- N#CC=[NH2+] → [C-]#[N+]C=[NH2+]: 14.3 ± 0.3, 55.1 ± 0.3
- CNOC(C)(C)C → C[NH+]([O-])C(C)(C)C: 13.6 ± 0.5, 60.6 ± 2.1
- BC1=COC(C)(Cl)ON1 → BC1=COC(C)(Cl)[NH+]1[O-]: 23.1 ± 0.6, 69.3 ± 2.1
- CO/C=C\[N+](=O)OC(C)(C)C → CO/C=C\O/N=[O+]\C(C)(C)C: 20.8 ± 0.8, 79.0 ± 0.8